Calculated barriers (electronic energies, gas phase; relative to separate molecules; from a machine-learned potential, ±3 kJ/mol)

reaction, barrier (kJ/mol)
C1=CCC=C1.C=C=CCO>>C=C1[C@H](CO)[C@H]2C=C[C@@H]1C2  80
C1=CCC=C1.C=C=CCO>>OC/C=C1\C[C@H]2C=C[C@@H]1C2  83
C1=CCC=C1.C=C=CCO>>C/C(=C\CO)C1C=CC=C1  129
C1=CCC=C1.C=C=CCO>>OC/C=C\CC1C=CC=C1  135
C1=CCC=C1.C=C=CCO>>OCC#CCC1C=CCC1  151
C[C@H]1OC(=S)[C@@H](CCF)S1>>CC=S.O=C1SC1CCF  221
C[C@H]1OC(=S)[C@@H](CCF)S1>>CC1OC(S)=C(CCF)S1  261
C[C@H]1OC(=S)[C@@H](CCF)S1>>C=C[C@H]1S[C@@H](C)OC1=S.F  280
C[C@H]1OC(=S)[C@@H](CCF)S1>>CC(=O)SC(C=S)CCF  290
C=CN=N.CP1C=NC1Cl>>CP1[C@H](Cl)N2CC=NN[C@H]21  53
C=CN=N.CP1C=NC1Cl>>CP1C(C/C=N\N)=NC1Cl  136
C=CN=N.CP1C=NC1Cl>>N/N=C\CCP1C=NC1Cl  183